Isomers, calculated energies in kcal/mol (electronic energies, gas phase; best shapes found; ±0.8 kcal/mol)

C=C1/C(=C/CC)NCCC1F  0.0
CC[C@@H]1CC2=C1NCC[C@@H]2F  5.8
C=C[C@H](F)[C@H]1C[C@@H](CC)C1=N  16.0
C=NC1=C([C@H](C)F)C[C@H]1CC  20.6

C=C1[C@@H]2CC(=O)[C@@]1(C=N)C2=O  0.0
C#CC1(C=N)C(=O)CCC1=O  1.7
C#C/C(=C\N)C(=O)CC=C=O  6.5
C=C=C(C=N)C(=O)CC=C=O  14.2